[1,3] hydrogen shift: 6 computed examples (gas phase, no zero-point energy; closed-shell steps only; ±0.6 kcal/mol)

barrier, reaction energy in kcal/mol
C=C1NCCN=C1N(C)C → CC1=NCCN=C1N(C)C: 59, -5
C=CC#CC=C=C(O)CO → C=CC#C/C=C\C(=O)CO: 43, -29
CN(C)[C@@]1(N(C)[SiH3])CO[C@H]1Br → CN([SiH3])[C@]1([NH+](C)C)[CH-]O[C@H]1Br: 69, 59
CCCC1(C)CN=C(C)O1 → C=C1NCC(C)(CCC)O1: 77, 16
CC1(OC=O)C=C(O)CC1 → CC1(OC=O)CCC(=O)C1: 66, -10
CC/C=C/[N+](=O)[O-] → CCC=C=[N+]([O-])O: 64, 38